Calculated reaction energies (electronic energies, gas phase; relative to the pair in contact; products in contact; ±4 kJ/mol)

Reactions of C=[N+]([O-])[O-].N#Cc1ccc(CN=C=S)cc1

| product | reaction energy (kJ/mol) | kind |
|---|---|---|
| C=[N+]([O-])O/C([S-])=N\Cc1ccc(C#N)cc1 | 37 | addition |

Reactions of C=[N+]([O-])[O-].CC(=O)CCN=C=O

| product | reaction energy (kJ/mol) | kind |
|---|---|---|
| CC(=O)CCC[N+](=O)[O-].N#C[O-] | -98 | substitution at carbon |
| C=[N+]([O-])OCCC(C)=O.N#C[O-] | -2 | substitution at carbon |